Lowest calculated barriers found (gas phase, no zero-point energy; reactants and products apart; ±0.5 kcal/mol)

{"reactant": "CSC(=O)CBr.F", "reactions_kcal_mol": [{"product": "CSC(O)(F)CBr", "barrier": 34.5, "reaction_energy": 1.0, "type": "addition"}, {"product": "CS.O=C(F)CBr", "barrier": 37.8, "reaction_energy": 6.7}]}